Isomers, calculated energies in eV (gas phase, no zero-point energy; best shapes found; machine-learned potential)

C/C(C=O)=N\CN=C=O < C/C(C=O)=N/CN=C=O < C=NC(C)(C=O)OC#N
0.00, 0.20 ± 0.03, 1.29 ± 0.03

C#C[C@]1(SC)C[C@H](C)C1=O < C=C=C(CC(C)=C=O)SC < C#CC(CC(C)=C=O)SC < C#CC1(SC)CC(C)=C1O
0.00, 0.05 ± 0.03, 0.30 ± 0.03, 0.57 ± 0.03

C[C@H]1OC(=O)[C@](C)(CCl)S1 < C[C@H]1OC(=O)[C@](C)(Cl)CS1 < CC(=O)SCC(C)(Cl)C=O < C=CSCC(C)(Cl)C(=O)O ≈ CC(=S)OC(=O)C(C)(C)Cl < C=COC(=O)C(C)(Cl)CS ≈ CCOC(=O)C(C)(Cl)C=S
0.00, 0.24 ± 0.03, 0.45 ± 0.03, 0.52 ± 0.03, 0.52 ± 0.03, 0.84 ± 0.03, 0.84 ± 0.03

CCC1=C(C)CC1=S < C=C1CC(S)=C1CC < C=C=C(CC)C(C)=S < C=C=C(CC)C(=C)S < CCC1=C(S)C=C1C
0.00, 0.39 ± 0.02, 0.46 ± 0.02, 0.76 ± 0.02, 1.82 ± 0.02

CC1=CCC(C)O1 < C=C1CCC(C)O1 < C=C=CCC(C)O
0.00, 0.07 ± 0.01, 1.21 ± 0.01

F/C=N/Cc1ccc(Cl)cc1 < F[C@H]1N[C@@H]1c1ccc(Cl)cc1 < N=C(F)/C=C1/C=CC(Cl)=CC1 < F/C=[NH+]/[CH-]c1ccc(Cl)cc1 < FC1NC1=C1C=CC(Cl)C=C1 < FC1[NH2+][C-]1c1ccc(Cl)cc1
0.00, 0.55 ± 0.03, 0.60 ± 0.03, 1.61 ± 0.03, 2.10 ± 0.03, 2.52 ± 0.03